Lowest calculated barriers found (gas phase, electronic energies; products apart; closed-shell steps only; ±0.03 eV)

CC1(C)CSNC1=C=C=S
→ CC1(C)CSN=C1C=C=S: Ea = 1.78 eV; reaction energy -0.53 eV  ([1,3] hydrogen shift)
→ CC1(C)CSN2C(=C=S)C21: Ea = 2.71 eV; reaction energy 1.01 eV
→ C=C(C)CSNC#CC=S: Ea = 2.95 eV; reaction energy 1.41 eV

---

C/C=C(\F)C(F)=C=C(C)C
→ CC(C)=C1C(F)=C(F)C1C: Ea = 1.54 eV; reaction energy -0.17 eV  (ring closure (ring of 4))
→ C=C(C)C1=C(F)C1(F)CC: Ea = 2.31 eV; reaction energy 0.71 eV
→ C=CC1(F)C(F)=C1C(C)C: Ea = 2.73 eV; reaction energy 0.88 eV
→ C=C/C(F)=C(/F)C=C(C)C: Ea = 3.05 eV; reaction energy -0.52 eV  ([1,5] hydrogen shift)

---

CNC[C@]1([C@@](N)(O)F)C[C@H]1O
→ CNC[C@]1(C(N)=O)C[C@H]1O.F: Ea = 0.86 eV; reaction energy -0.40 eV  (loss of hydrogen fluoride)
→ CNC[C@]1(C(=N)F)C[C@H]1O.O: Ea = 2.83 eV; reaction energy 0.70 eV  (loss of water)
→ C=C(O)[C@H](CNC)[C@@](N)(O)F: Ea = 2.94 eV; reaction energy -0.47 eV
→ CNC/C(=C/CO)C(N)(O)F: Ea = 3.05 eV; reaction energy -0.30 eV
→ CNCC1(C(N)(O)F)C=C1.O: Ea = 3.39 eV; reaction energy 1.69 eV  (loss of water)
→ CNC[C@@H]1C[C@H]1O.NC(=O)F: Ea = 3.56 eV; reaction energy 0.08 eV

---

CC(=N)C(=S)C(C)(C)O
→ C=C(C)C(=S)C(C)=N.O: Ea = 3.22 eV; reaction energy 0.60 eV  (loss of water)
→ C.CC(=N)C(=S)C(C)=O: Ea = 4.04 eV; reaction energy 0.52 eV  (loss of methane)
→ C.CC1(C)OC(=N)C1=S: Ea = 4.17 eV; reaction energy 0.79 eV  (loss of methane)